Calculated reactions, lowest barriers found (gas phase, no zero-point energy; products apart; closed-shell steps only; from a machine-learned potential)

CC(=O)Cc1ccco1
* C/C(O)=C\c1ccco1, barrier 63.5 ± 0.4 kcal/mol, energy change 7.8 ± 0.4 kcal/mol  ([1,3] hydrogen shift)
* O=C1CC2(C=CCO2)C1, barrier 66.2 ± 0.4 kcal/mol, energy change 24.5 ± 0.4 kcal/mol
* CC1=C[C@@H]2OC=C[C@@H]2O1, barrier 68.1 ± 0.4 kcal/mol, energy change 14.3 ± 0.4 kcal/mol
* C=C(O)Cc1ccco1, barrier 69.6 ± 0.4 kcal/mol, energy change 11.3 ± 0.4 kcal/mol  ([1,3] hydrogen shift)
* C/C(O)=C/c1ccco1, barrier 69.8 ± 0.4 kcal/mol, energy change 2.7 ± 0.4 kcal/mol  ([1,3] hydrogen shift)
* C=C1CC=CO1.C=C=O, barrier 73.6 ± 0.4 kcal/mol, energy change 44.9 ± 0.4 kcal/mol  (loss of ketene)
* C[C@@H]1C=C2OC=C[C@@H]2O1, barrier 73.7 ± 0.4 kcal/mol, energy change 33.4 ± 0.4 kcal/mol
* C[C@@H]1C=C2OC=C[C@H]2O1, barrier 75.6 ± 0.4 kcal/mol, energy change 34.5 ± 0.4 kcal/mol
* CC(=O)C=C=C/C=C\O, barrier 83.4 ± 0.4 kcal/mol, energy change 32.5 ± 0.4 kcal/mol
* CC(=O)/C=C1\C=CCO1, barrier 86.2 ± 0.4 kcal/mol, energy change 7.9 ± 0.4 kcal/mol  ([1,5] hydrogen shift)
* CC(=O)/C=C1/C=CCO1, barrier 87.9 ± 0.4 kcal/mol, energy change 9.6 ± 0.4 kcal/mol  ([1,5] hydrogen shift)
* C=C1CC2=CCC(O1)O2, barrier 99.8 ± 0.4 kcal/mol, energy change 50.9 ± 0.4 kcal/mol
C#CCC(=O)COC(F)(F)F
* C=C=CC(=O)COC(F)(F)F, barrier 62.0 ± 0.8 kcal/mol, energy change -3.5 ± 0.8 kcal/mol  ([1,3] shift of a group)
* FC(F)(F)OCc1ccco1, barrier 63.0 ± 0.8 kcal/mol, energy change -31.5 ± 0.8 kcal/mol
* C=C1CC(=O)C1OC(F)(F)F, barrier 65.4 ± 2.1 kcal/mol, energy change -8.1 ± 0.8 kcal/mol
* FC(F)(F)OCC1C=C=CO1, barrier 68.2 ± 0.8 kcal/mol, energy change 40.6 ± 0.8 kcal/mol
* C#C/C=C(\O)COC(F)(F)F, barrier 70.3 ± 0.8 kcal/mol, energy change 1.5 ± 0.8 kcal/mol  ([1,3] hydrogen shift)
* O=C(COC(F)(F)F)C1C=C1, barrier 71.5 ± 0.8 kcal/mol, energy change 16.7 ± 0.8 kcal/mol
CC(=O)NCC(=O)CP(C)(C)=O
* CC(=O)N1CC(=O)CP1(C)(C)O, barrier 38.4 ± 0.8 kcal/mol, energy change 29.6 ± 0.8 kcal/mol
* CC1=NCC(=O)CP(C)(C)(O)O1, barrier 44.5 ± 0.9 kcal/mol, energy change 35.9 ± 0.8 kcal/mol
* C.CP(C)(=O)CC(=O)CN=C=O, barrier 91.9 ± 0.8 kcal/mol, energy change 19.8 ± 0.8 kcal/mol  (loss of methane)
CN(C)CC(=O)CC1CCC1
* CCC/C=C/C(=O)CN(C)C, barrier 85.2 ± 0.8 kcal/mol, energy change -6.2 ± 0.8 kcal/mol
O=C(CC1CO1)C[N+](=O)[O-]
* C=[N+]([O-])OC(=O)CC1CO1, barrier 51.2 ± 0.7 kcal/mol, energy change 8.7 ± 0.7 kcal/mol  ([1,3] shift of a group)
* [CH2-]/[O+]=C/CC(=O)C[N+](=O)[O-], barrier 56.8 ± 2.1 kcal/mol, energy change 46.0 ± 0.7 kcal/mol  (ring opening)
* O=CCCC(=O)C[N+](=O)[O-], barrier 58.0 ± 2.1 kcal/mol, energy change -25.0 ± 0.7 kcal/mol
* O=C1CC2CO[N+]([O-])(C1)O2, barrier 59.0 ± 0.7 kcal/mol, energy change 12.4 ± 0.7 kcal/mol
* O=C(/C=[N+](/[O-])O)CC1CO1, barrier 59.4 ± 0.8 kcal/mol, energy change 3.0 ± 0.7 kcal/mol  ([1,3] hydrogen shift)
* O=NO[C@@]1([O-])C[C@@H]2C[O+]2C1, barrier 62.6 ± 0.7 kcal/mol, energy change 50.2 ± 0.8 kcal/mol
* CC(=O)CC(=O)C[N+](=O)[O-], barrier 64.0 ± 2.1 kcal/mol, energy change -29.3 ± 0.7 kcal/mol
COCC(=O)CC1CCC1
* C=C(O)CC1CCC1.C=O, barrier 62.9 ± 0.4 kcal/mol, energy change 18.0 ± 0.4 kcal/mol  (loss of formaldehyde)
* C=C.C=CCC(=O)COC, barrier 70.2 ± 2.0 kcal/mol, energy change 23.2 ± 0.4 kcal/mol  (retro-[2+2] cycloaddition)
* C=CCCCC(=O)COC, barrier 79.3 ± 2.0 kcal/mol, energy change -2.6 ± 0.4 kcal/mol
* C=C(CC)CC(=O)COC, barrier 83.4 ± 2.0 kcal/mol, energy change -4.2 ± 0.4 kcal/mol
C#CCCC(=O)CSC
* C#CC/C=C(\O)CSC, barrier 73.6 ± 0.7 kcal/mol, energy change 9.5 ± 0.6 kcal/mol  ([1,3] hydrogen shift)
* CSCC1CC=C=CO1, barrier 78.3 ± 0.6 kcal/mol, energy change 30.5 ± 0.6 kcal/mol
* CSCC1(O)C=C=CC1, barrier 81.1 ± 0.6 kcal/mol, energy change 46.2 ± 2.1 kcal/mol
* C=C1CC1C(=O)CSC, barrier 84.2 ± 0.6 kcal/mol, energy change 3.1 ± 0.6 kcal/mol
CS(=O)CC(=O)CCF
* C[S+](O)/C=C(\[O-])CCF, barrier 43.7 ± 0.6 kcal/mol, energy change 20.2 ± 0.6 kcal/mol  ([1,3] hydrogen shift)
* CS(=O)C/C(O)=C\CF, barrier 44.8 ± 0.6 kcal/mol, energy change 9.4 ± 0.6 kcal/mol
* C[S+](O)/C=C(/[O-])CCF, barrier 45.4 ± 0.6 kcal/mol, energy change 16.0 ± 0.6 kcal/mol  ([1,3] hydrogen shift)
* [CH2-][S+](C)OC(=O)CCF, barrier 46.0 ± 0.6 kcal/mol, energy change 15.0 ± 0.6 kcal/mol  ([1,3] shift of a group)
* [CH2-][S+](O)CC(=O)CCF, barrier 52.9 ± 0.7 kcal/mol, energy change 30.0 ± 0.7 kcal/mol  ([1,3] hydrogen shift)
* [CH2-][S+]1CC(O)(CCF)O1, barrier 55.2 ± 0.7 kcal/mol, energy change 28.9 ± 0.6 kcal/mol
* C=CC(=O)CS(C)=O.F, barrier 61.6 ± 0.6 kcal/mol, energy change 12.3 ± 0.6 kcal/mol  (loss of hydrogen fluoride)